Calculated reactions (electronic energies, gas phase; machine-learned potential)

Start: CC(C)[C@@]1(F)CC(N)=N[C@H]1C
1. CC(C)[C@@]1(F)CC(=N)N[C@H]1C; barrier 54 ± 1 kcal/mol  ([1,3] hydrogen shift)
2. C[C@@H]1C[C@]2(N)C[C@@]1(F)[C@H](C)N2; barrier 86 ± 1 kcal/mol
3. CC(C)[C@](C)(F)[C@H](C)N=C=N; barrier 103 ± 1 kcal/mol

---

Start: C=C(C)C(=C=NC)CC
1. CCC1=C(C)C/C1=N/C; barrier 36 ± 1 kcal/mol  (ring closure (ring of 4))
2. C=NC1=C(CC)C1(C)C; barrier 58 ± 1 kcal/mol
3. CCC1=C(C)CN=C1C; barrier 65 ± 2 kcal/mol
4. CCC(C1=NC1)=C(C)C; barrier 66 ± 1 kcal/mol
5. C=C(C)C(C#[N+][CH2-])CC; barrier 70 ± 1 kcal/mol  ([1,4] hydrogen shift)